FC(F)(F)Oc1ccccn1 with 11 partners: lowest computed barriers found (gas phase, no zero-point energy; relative to separate molecules; closed-shell steps only; ±4 kJ/mol)

| partner | products | barrier (kJ/mol) | reaction energy (kJ/mol) |
|---|---|---|---|
| ozone | FC(F)(F)OC1=N[C@H]2OOO[C@H]2C=C1 | 49 | -115 |
| phosphaethene | FC(F)(F)O[C@]12C=C[C@H](C=N1)PC2 | 66 | -53 |
| formonitrile oxide | FC(F)(F)OC1=NC=C[C@H]2ON=C[C@@H]12 | 80 | -63 |
| hydrazoic acid | [N-]=[N+]=NC1C=CC=C(OC(F)(F)F)N1 | 104 | 51 |
| 1,3-butadiene | C=C[C@H]1C[C@@]2(OC(F)(F)F)C=C[C@@H]1C=N2 | 132 | -2 |
| methyl vinyl ether | CO[C@H]1C[C@H]2C=C[C@@H]1N=C2OC(F)(F)F | 135 | -20 |
| imidazole | FC(F)(F)OC1=N[C@H]2C=C[C@@H]1[C@@H]1N=CN[C@@H]12 | 153 | 43 |
| hydroxyborane | OBC1C=CCN=C1OC(F)(F)F | 156 | -23 |
| hydrogen cyanide | FC(F)(F)OC1=N[C@H]2C=C[C@@H]1C=N2 | 164 | 66 |
| cyclopentadiene | FC(F)(F)Oc1cccc(C2C=CCC2)n1 | 180 | -96 |
| hydrazine | NNC1C=CCC(OC(F)(F)F)=N1 | 186 | 29 |